Addition: 10 computed examples (gas phase, electronic energies; relative to separate molecules; closed-shell steps only; ±0.04 eV)

(reaction energy, barrier; eV)
C=C=C1NC1=O.COC(=O)Br → C=C(C1=NC1=O)C(O)(Br)OC: -1.02, 1.03
C=NC1(N)C=C1.CN1CNCO1 → C=N[C@]1(N)C[C@H]1[C@@H]1NCON1C: -2.21, 3.38
C=CC(=C)C#N.NC(=O)Br → C=C(C#N)C(C)OC(=N)Br: +0.15, 2.27
C=CC(=C)C=N.CC1=CC12CN2 → C=C[C@](C)(C=N)[C@H]1C(=C)[C@]12CN2: -1.32, 1.59
ClCC1=CCN1.OC1=NCCC1 → O[C@]1([C@]2(CCl)CCN2)CCC=N1: -1.05, 1.66
C=CC(S)C=S.O/C=N\O → C=CC(S)CSN(O)C=O: -0.62, 1.62
NC1=NOC1=O.NCOC=C=O → N=C1C(=O)ON1C(C=O)OCN: -1.16, 1.56
C=C1ON(C)C1=C=O.OC1=CCC=C1 → C=C1ON(C)/C1=C(/O)C1CC=CC1=O: -1.86, -0.04
C#CN1NC1C.OC1BCN=N1 → C=C(N1CBC(O)=N1)N1NC1C: -2.93, 0.64
C/C=C(\O)CF.C=CC1CC1=N → C[C@H]([C@H]1CC1=N)[C@@H](C)/C(O)=C\F: -0.86, 1.82